Isomers by computed energy, kcal/mol (gas phase, no zero-point energy; best shapes found; ±0.5 kcal/mol)

isomer,energy
S=C1CC2(N=CSN2)S1,0.0
S=C[C@H]1S[C@@]12N=CSN2,12.5
NS/C=N\C(=S)C=C=S,15.2
S=C=CC1(S)N=CSN1,17.2
S=C=CC1([S-])NSC=[NH+]1,38.9

---

isomer,energy
C/[O+]=C(O)/C=C\C=O,0.0
COC(=O)/C=C/C=[OH+],16.2
C/[O+]=C(\O)C=C=CO,26.1
COC(O)=C=CC=[OH+],48.5

---

isomer,energy
O=C1C=COC1S,0.0
Oc1ccoc1S,0.1
O=CCC(=O)C=S,9.1
OC1=CC=[O+]C1[S-],22.0
O=C/C=C1/OC1S,34.8
OC1=C=COC1S,54.6

---

isomer,energy
OC1CN(CF)NS1,0.0
O=CCN(CF)NS,13.1
O/C=C/N(CF)NS,19.8
O=CC[NH+](CF)N[S-],39.9